Computed reactions, easiest found (gas phase, no zero-point energy; products apart; closed-shell steps only)

reactant: CO/C(CSC)=N/CO
product: C=O.COC(=N)CSC
reaction energy: 13.4 ± 0.6 kcal/mol
barrier: 45.7 ± 0.6 kcal/mol

reactant: CO/C(CSC)=N/CO
product: C=C(NCO)OC.C=S
reaction energy: 32.9 ± 0.6 kcal/mol
barrier: 52.4 ± 0.6 kcal/mol

reactant: CO/C(CSC)=N/CO
product: C=N/C(=C/SC)OC.O
reaction energy: 22.9 ± 0.6 kcal/mol
barrier: 55.9 ± 0.6 kcal/mol

---

reactant: CO/C(CNC(C)=O)=N/CS
product: CO/C(CNC(C)=O)=[NH+]/C[S-]
reaction energy: 21.7 ± 0.8 kcal/mol
barrier: 35.0 ± 0.8 kcal/mol

reactant: CO/C(CNC(C)=O)=N/CS
product: CO/C(C/N=C(\C)O)=N/CS
reaction energy: 14.7 ± 0.8 kcal/mol
barrier: 48.1 ± 0.8 kcal/mol

reactant: CO/C(CNC(C)=O)=N/CS
product: C=O.CC(=O)NC[C]NCS
reaction energy: 57.2 ± 0.8 kcal/mol
barrier: 86.8 ± 0.8 kcal/mol

reactant: CO/C(CNC(C)=O)=N/CS
product: C.CO/C(CN=C=O)=N/CS
reaction energy: 19.4 ± 0.8 kcal/mol
barrier: 88.7 ± 0.8 kcal/mol

---

reactant: CO/C(CC(F)(F)F)=N\Cc1cccs1
product: C.O=C(CC(F)(F)F)/N=C/c1cccs1
reaction energy: -8.2 ± 1.1 kcal/mol
barrier: 64.2 ± 1.1 kcal/mol

reactant: CO/C(CC(F)(F)F)=N\Cc1cccs1
product: CO.FC(F)(F)C=C=NCc1cccs1
reaction energy: 32.1 ± 1.1 kcal/mol
barrier: 73.3 ± 1.1 kcal/mol

reactant: CO/C(CC(F)(F)F)=N\Cc1cccs1
product: CO[C-](CC(F)(F)F)/[NH+]=C\c1cccs1
reaction energy: 35.9 ± 1.1 kcal/mol
barrier: 76.8 ± 1.1 kcal/mol

reactant: CO/C(CC(F)(F)F)=N\Cc1cccs1
product: C=O.FC(F)(F)C/C=N/Cc1cccs1
reaction energy: 18.3 ± 1.1 kcal/mol
barrier: 86.7 ± 1.1 kcal/mol

---

reactant: CC/N=C(\CCl)OC
product: CCN(C)C(=O)CCl
reaction energy: -17.5 ± 0.6 kcal/mol
barrier: 55.7 ± 0.6 kcal/mol

reactant: CC/N=C(\CCl)OC
product: C=C(/N=C/C)OC.Cl
reaction energy: 18.1 ± 0.6 kcal/mol
barrier: 59.5 ± 0.6 kcal/mol

reactant: CC/N=C(\CCl)OC
product: C=C(/N=C\C)OC.Cl
reaction energy: 22.5 ± 0.6 kcal/mol
barrier: 63.3 ± 0.6 kcal/mol

reactant: CC/N=C(\CCl)OC
product: C=C.COC(=N)CCl
reaction energy: 18.0 ± 0.6 kcal/mol
barrier: 76.0 ± 0.6 kcal/mol

reactant: CC/N=C(\CCl)OC
product: C.C=N/C(=C\Cl)OC
reaction energy: 30.8 ± 0.6 kcal/mol
barrier: 84.1 ± 0.6 kcal/mol

---

reactant: CC#CC/N=C(\Cc1ccncc1)OC
product: C=C(/N=C\C#CC)OC.c1ccncc1
reaction energy: 32.6 ± 1.1 kcal/mol
barrier: 65.2 ± 2.3 kcal/mol

---

reactant: C=CC/N=C(\CC1CC1)OC
product: C=CC/N=C(\CC(=C)C)OC
reaction energy: -8.8 ± 0.8 kcal/mol
barrier: 70.2 ± 2.2 kcal/mol

reactant: C=CC/N=C(\CC1CC1)OC
product: C=CC/N=C(\C/C=C/C)OC
reaction energy: -7.3 ± 0.8 kcal/mol
barrier: 72.2 ± 2.2 kcal/mol

reactant: C=CC/N=C(\CC1CC1)OC
product: C=CCC/C(=N\CC=C)OC
reaction energy: -5.5 ± 0.8 kcal/mol
barrier: 72.3 ± 2.2 kcal/mol

reactant: C=CC/N=C(\CC1CC1)OC
product: C/C=C/N=C(\CC1CC1)OC
reaction energy: -6.6 ± 0.8 kcal/mol
barrier: 75.5 ± 0.8 kcal/mol

reactant: C=CC/N=C(\CC1CC1)OC
product: C=CC/N=C(\C=C\CC)OC
reaction energy: -8.9 ± 0.8 kcal/mol
barrier: 93.3 ± 0.8 kcal/mol

---

reactant: C#CC/N=C(/CC#N)OC
product: C#CCN/C(=C/C#N)OC
reaction energy: 1.1 ± 0.7 kcal/mol
barrier: 51.5 ± 0.7 kcal/mol

reactant: C#CC/N=C(/CC#N)OC
product: C.C#C/C=N/C(=O)CC#N
reaction energy: -2.2 ± 0.7 kcal/mol
barrier: 65.7 ± 0.7 kcal/mol

reactant: C#CC/N=C(/CC#N)OC
product: COC1(CC#N)C=CC=N1
reaction energy: -32.5 ± 0.7 kcal/mol
barrier: 71.1 ± 0.7 kcal/mol

reactant: C#CC/N=C(/CC#N)OC
product: C#C/C=N/C(=C)OC.C#N
reaction energy: 31.1 ± 0.7 kcal/mol
barrier: 82.3 ± 0.7 kcal/mol

reactant: C#CC/N=C(/CC#N)OC
product: C#CC/N=C/CC#N.C=O
reaction energy: 19.0 ± 0.7 kcal/mol
barrier: 83.6 ± 0.7 kcal/mol

---

reactant: CO/C(CCC#N)=N\CO
product: C=O.COC(=N)CCC#N
reaction energy: 10.3 ± 0.7 kcal/mol
barrier: 47.6 ± 0.7 kcal/mol

reactant: CO/C(CCC#N)=N\CO
product: C.N#CCCC(=O)/N=C/O
reaction energy: -16.5 ± 0.7 kcal/mol
barrier: 63.0 ± 0.7 kcal/mol

reactant: CO/C(CCC#N)=N\CO
product: CO/C(=C/CC#N)NCO
reaction energy: 3.4 ± 0.7 kcal/mol
barrier: 64.0 ± 0.7 kcal/mol

reactant: CO/C(CCC#N)=N\CO
product: CO.N#CCC=C=NCO
reaction energy: 34.7 ± 0.7 kcal/mol
barrier: 78.0 ± 0.7 kcal/mol

reactant: CO/C(CCC#N)=N\CO
product: C=O.N#CCC/C=N/CO
reaction energy: 18.6 ± 0.7 kcal/mol
barrier: 82.4 ± 0.7 kcal/mol

reactant: CO/C(CCC#N)=N\CO
product: CO/C(CC=C=N)=N\CO
reaction energy: 25.9 ± 0.7 kcal/mol
barrier: 93.9 ± 0.7 kcal/mol

---

reactant: CO/C(CS)=N/COC(F)(F)F
product: COC1(NCOC(F)(F)F)CS1
reaction energy: 7.2 ± 0.8 kcal/mol
barrier: 47.8 ± 0.8 kcal/mol

reactant: CO/C(CS)=N/COC(F)(F)F
product: CO/C(CS)=N/CF.O=C(F)F
reaction energy: 10.0 ± 0.8 kcal/mol
barrier: 53.3 ± 0.8 kcal/mol

reactant: CO/C(CS)=N/COC(F)(F)F
product: C=C(/N=C/OC(F)(F)F)OC.S
reaction energy: 20.8 ± 0.8 kcal/mol
barrier: 63.6 ± 0.8 kcal/mol

reactant: CO/C(CS)=N/COC(F)(F)F
product: C=S.CO/C=N/COC(F)(F)F
reaction energy: 27.6 ± 0.8 kcal/mol
barrier: 89.7 ± 0.9 kcal/mol

---

reactant: C/N=C(/C[Si](C)(C)C)OC
product: C=C=NC.CO[Si](C)(C)C
reaction energy: 8.7 ± 0.7 kcal/mol
barrier: 48.3 ± 0.7 kcal/mol

reactant: C/N=C(/C[Si](C)(C)C)OC
product: CN/C(=C\[Si](C)(C)C)OC
reaction energy: 5.8 ± 0.7 kcal/mol
barrier: 59.9 ± 0.7 kcal/mol

reactant: C/N=C(/C[Si](C)(C)C)OC
product: C.C/N=C1/C[Si](C)(C)CO1
reaction energy: 9.3 ± 0.7 kcal/mol
barrier: 87.2 ± 0.7 kcal/mol

---

reactant: CO/C(C)=N\CCC(=O)O
product: COC1(C)NCC=C(O)O1
reaction energy: 17.3 ± 0.7 kcal/mol
barrier: 49.8 ± 0.7 kcal/mol

reactant: CO/C(C)=N\CCC(=O)O
product: C=C(NCCC(=O)O)OC
reaction energy: 6.5 ± 0.7 kcal/mol
barrier: 63.8 ± 0.7 kcal/mol

reactant: CO/C(C)=N\CCC(=O)O
product: C.CC(=O)/N=C/CC(=O)O
reaction energy: -2.1 ± 0.7 kcal/mol
barrier: 66.8 ± 0.7 kcal/mol

reactant: CO/C(C)=N\CCC(=O)O
product: C=C=NCCC(=O)O.CO
reaction energy: 33.8 ± 0.7 kcal/mol
barrier: 73.2 ± 0.7 kcal/mol

reactant: CO/C(C)=N\CCC(=O)O
product: CC/N=C(/C)OC.O=C=O
reaction energy: -4.1 ± 0.7 kcal/mol
barrier: 76.1 ± 0.7 kcal/mol

---

reactant: C/N=C(\CS(C)(=O)=O)OC
product: CN(C)C(=O)CS(C)(=O)=O
reaction energy: -18.8 ± 0.7 kcal/mol
barrier: 54.8 ± 0.7 kcal/mol

reactant: C/N=C(\CS(C)(=O)=O)OC
product: C/N=C(\C=S(C)(=O)O)OC
reaction energy: 38.0 ± 0.7 kcal/mol
barrier: 59.3 ± 0.7 kcal/mol

reactant: C/N=C(\CS(C)(=O)=O)OC
product: C=S(=O)(O)C/C(=N\C)OC
reaction energy: 47.7 ± 0.7 kcal/mol
barrier: 65.6 ± 0.7 kcal/mol